Ring closure (ring of 4): 6 computed examples (gas phase, electronic energies; from a machine-learned potential, ±0.6 kcal/mol)

barrier, reaction energy in kcal/mol
C=C(/C=C(\C)Cl)OC(C)[SiH2]C → C[SiH2][C@@H](C)OC1=C[C@@](C)(Cl)C1: 43, 4
C=C=C=C(CC)N=C → C=C=C1CN=C1CC: 30, -7
C=C/C(C)=C(\F)N=C → C=NC1(F)CC=C1C: 52, 9
C=C/C(=C/C=S)CO → OCC1=CCC1C=S: 40, 12
O=C(CCl)C1=C(F)OCN1 → FC12OCNC1=C(CCl)O2: 43, 33
C=C(C)/C(CC)=C(\[SiH3])C=O → CCC1=C(C)CC1([SiH3])C=O: 38, 4